Calculated relative energies of isomers, kJ/mol (gas phase, no zero-point energy; best shapes found; ±2 kJ/mol)

isomer,energy
C=C1PCCC1C,0
C/C=C(C)\P=C\C,59
C=CP1[C@H](C)[C@H]1C,67
C=C[C@]1(C)P[C@@H]1C,75
C=CP/C(C)=C\C,78